Isomers by computed energy, kcal/mol (electronic energies, gas phase; best shapes found)

O=C(Br)/C(O)=C\O  0.0
O=C/C(O)=C(\O)Br  7.9 ± 0.5
O=C1[C@H](O)[C@]1(O)Br  46.5 ± 0.5

O=C1CCCCS1  0.0
CC1CCC(=S)O1  8.1 ± 0.5
S=C1CCCCO1  15.1 ± 0.5
C=CCCC(=O)S  18.0 ± 0.5
OC1(S)CC=CC1  18.8 ± 0.5
C=CCCC(O)=S  20.3 ± 0.5
CC1CC=C(S)O1  22.8 ± 0.5
C=CCOC(=C)S  46.3 ± 0.5

C[C@H]1CC[C@](C)(O)C1  0.0
CCC(C)CC(C)=O  2.4 ± 0.3
CCC(C)/C=C(/C)O  13.2 ± 0.3
C=C(O)CC(C)CC  13.6 ± 0.3

C=C/C=C(\Cl)N=C  0.0
C=C/C=C(/Cl)N=C  0.4 ± 0.5
C=CC1CN=C1Cl  7.4 ± 0.5
C[C@H]1[C@H]2C=N[C@@]12Cl  30.4 ± 0.5

BC1CCCC1=O  0.0
BC(=C=O)CCC  2.0 ± 0.5
[O+]#CC1[BH2-]CCC1  15.1 ± 0.5
CCCC1=C(O)B1  16.1 ± 0.5
B[C@H]1C[C@H](C)C1=O  16.5 ± 0.5
B[C@]1(C=O)C[C@H]1C  18.4 ± 0.5

C=N[Si]1(N=O)C=CNCN1  0.0
C=N[Si](/C=C\N)(N=C)N=O  16.3 ± 2.1
C=N[Si](CC=N)(N=C)N=O  20.3 ± 2.1
C=N[Si]1(N=O)C=C[N-]C[NH2+]1  30.7 ± 2.1

CC1C=C2OC(=O)N=C2N1  0.0
CC1C=c2oc(=O)[nH]c2=N1  1.1 ± 0.7
Cc1cc2oc(=O)[nH]c2[nH]1  4.2 ± 0.7
CC1C=C(O)C(N=C=O)=N1  7.2 ± 0.7
CC1=Nc2[nH]c(=O)oc2C1  10.7 ± 0.7
Cn1ccc2oc(=O)[nH]c21  11.3 ± 0.7
CC1C=Nc2[nH]c(=O)oc21  15.7 ± 0.7
CC1C=c2oc(O)nc2=N1  19.1 ± 0.7

CC1NPCO1  0.0
C=PNC(C)O  3.3 ± 0.4
C/C=N/PCO  11.3 ± 0.4
C=CNPCO  14.3 ± 0.4
C=COCPN  17.7 ± 0.4
C/C=[NH+]/[P-]CO  28.6 ± 0.4

CO/C=C(\C=S)N/C=N/N  0.0
COC/C(=C/[S-])NC=[N+]=N  18.1 ± 0.7
COC[C@]1(C=S)N[C@@H]1N=N  25.1 ± 0.7

CCC1=NC(C)CN=C1  0.0
CCC1C=NC=C(C)N1  1.4 ± 0.6
CCC1=CN=CC(C)N1  1.6 ± 0.6
C/C=C1\C=NCC(C)N1  2.9 ± 0.6
CC1CN=CC2(CC2)N1  14.4 ± 0.6
CC[C@H]1C=N[C@@H]2[C@H](C)N12  18.1 ± 0.6